Calculated reaction energies (gas phase, no zero-point energy; products apart; ±1.7 kJ/mol)

{"reactant": "O=C/C=C(\\O)CCC(=O)O", "reactions_kj_mol": [{"product": "O=C(O)CCC(=O)/C=C\\O", "reaction_energy": -7, "type": "[1,5] hydrogen shift"}, {"product": "O=CCC1(O)CCC(=O)O1", "reaction_energy": 1}, {"product": "O=CC1C(=O)CCC1(O)O", "reaction_energy": 42}, {"product": "O.O=C/C=C1/CCC(=O)O1", "reaction_energy": 79, "type": "loss of water"}, {"product": "O=CC1C(O)=CCC1(O)O", "reaction_energy": 95}, {"product": "CC/C(O)=C/C=O.O=C=O", "reaction_energy": -21, "type": "loss of carbon dioxide"}]}